Loss of ketene: 6 computed examples (electronic energies, gas phase; products apart; closed-shell steps only; ±0.7 kcal/mol)

reaction energy in kcal/mol
CC(=O)N(N)C1=CC1 | C=C=O.NN=C1CC1 | 19.4
C#CON(CN)C(=O)N=C=C | C=C=NC(=O)/N=C\N.C=C=O | -69.6
C=N/C=N/C(C)(N=C)C(C)=O | C=C=O.C=N/C=N/C(C)=N\C | 21.2
CC(=O)OC(N)=S | C=C=O.NC(=O)S | 25.3
CC(=O)C(F)(S)C#CF | C=C=O.FC=C=C(F)S | 12.1
C#CON(CN)C(=O)N=C=C | C=C=NC(=O)/N=C/N.C=C=O | -68.4